Computed reactions, easiest found (gas phase, electronic energies; reactants and products apart; closed-shell steps only; machine-learned potential)

{
  "reactant": "CO[C@@](C)(N)[C@@H]1C[C@H]1C",
  "reactions_kcal_mol": [
    {
      "product": "CC(=N)[C@@H]1C[C@H]1C.CO",
      "barrier": 53.1,
      "reaction_energy": 13.1,
      "error": 0.6,
      "type": "loss of methanol"
    },
    {
      "product": "CC/C=C/C(C)(N)OC",
      "barrier": 72.8,
      "reaction_energy": -3.2,
      "error": 2.1
    },
    {
      "product": "CC(=O)[C@@H]1C[C@H]1C.CN",
      "barrier": 74.1,
      "reaction_energy": 3.3,
      "error": 0.6,
      "type": "loss of methylamine"
    },
    {
      "product": "CO/C(C)=C1/CC1C.N",
      "barrier": 77.0,
      "reaction_energy": 26.2,
      "error": 0.6,
      "type": "loss of ammonia"
    },
    {
      "product": "CO/C(C)=C\\CC(C)N",
      "barrier": 80.3,
      "reaction_energy": -1.6,
      "error": 2.1
    }
  ]
}


{
  "reactant": "Cc1oo[nH]oc1S",
  "reactions_kcal_mol": [
    {
      "product": "C[C@@]12OONO[C@@H]1S2",
      "barrier": 46.2,
      "reaction_energy": 2.8,
      "error": 0.6
    }
  ]
}


{
  "reactant": "C/N=C/CC(C)(C)CCN",
  "reactions_kcal_mol": [
    {
      "product": "C=CNC.CC(C)=CCN",
      "barrier": 57.8,
      "reaction_energy": 25.6,
      "error": 0.7
    },
    {
      "product": "C=CC(C)(C)C/C=N/C.N",
      "barrier": 72.8,
      "reaction_energy": 14.2,
      "error": 0.7,
      "type": "loss of ammonia"
    },
    {
      "product": "C/C=N/C.C=C(C)CCN",
      "barrier": 105.2,
      "reaction_energy": 21.2,
      "error": 0.7
    }
  ]
}


{
  "reactant": "COC1(Br)OCC(C)=C1C",
  "reactions_kcal_mol": [
    {
      "product": "C=C(C)C(C)(Br)C(=O)OC",
      "barrier": 39.9,
      "reaction_energy": -5.3,
      "error": 0.7
    },
    {
      "product": "C=O.CC1=C(Br)OCC1C",
      "barrier": 62.4,
      "reaction_energy": 26.9,
      "error": 0.7,
      "type": "loss of formaldehyde"
    }
  ]
}


{
  "reactant": "C1=C2[SiH2]C2C1.C[C@@H]1N2N[C@]12Br",
  "reactions_kcal_mol": [
    {
      "product": "C[C@@H]1N2N([SiH2][C@H]3C=CC3)[C@]12Br",
      "barrier": 6.3,
      "reaction_energy": -76.0,
      "error": 0.8
    },
    {
      "product": "CC1C2(Br)N[N+]12[SiH2]C1=CC[CH-]1",
      "barrier": 16.1,
      "reaction_energy": 14.9,
      "error": 0.8
    }
  ]
}


{
  "reactant": "CN(CCN)C(F)(Cl)C=N",
  "reactions_kcal_mol": [
    {
      "product": "CN(CCN)C(Cl)=C=N.F",
      "barrier": 48.7,
      "reaction_energy": 26.4,
      "error": 0.7,
      "type": "loss of hydrogen fluoride"
    },
    {
      "product": "C=CN(C)C(F)(Cl)C=N.N",
      "barrier": 67.5,
      "reaction_energy": 11.0,
      "error": 0.7,
      "type": "loss of ammonia"
    },
    {
      "product": "C/N=C/CN.N/C=C(/F)Cl",
      "barrier": 69.0,
      "reaction_energy": 20.8,
      "error": 0.7
    },
    {
      "product": "C=NCCN.N/C=C(\\F)Cl",
      "barrier": 74.1,
      "reaction_energy": 23.8,
      "error": 0.7
    },
    {
      "product": "C=CN.CNC(F)(Cl)C=N",
      "barrier": 79.1,
      "reaction_energy": 12.3,
      "error": 0.7
    }
  ]
}